Computed barriers and reaction energies (gas phase, electronic energies; products apart; closed-shell steps only; from a machine-learned potential)

reactant: N#CC(CS)([OH:1])[C:2](N)=[O:3]
product: N#C[C@@]1(CS)[O:1][C@:2]1(N)[OH:3]
bonds: broken O1–H4; formed O1–C2, O3–H4
reaction energy: +126 ± 3 kJ/mol
barrier: 175 ± 3 kJ/mol

reactant: N#CC(O)(CS)C([NH2:1])=[O:2]
product: N#CC(O)(CS)C(=[NH:1])[OH:2]
bonds: broken N1–H3; formed O2–H3
reaction energy: +70 ± 3 kJ/mol
barrier: 216 ± 3 kJ/mol

reactant: NC(=O)[C:1](O)(C#[N:2])[CH2:3][SH:4]
product: NC(=O)[C:1](O)=C=[NH:2].[CH2:3]=[S:4]
bonds: broken C1–C3, S4–H5; formed N2–H5
reaction energy: +217 ± 3 kJ/mol
barrier: 217 ± 3 kJ/mol

reactant: O=[C:3]([C:1](O)(C#[N:2])CS)[NH2:4]
product: O=[C:3]=[NH:4].O[C:1](=C=[NH:2])CS
bonds: broken C1–C3, N4–H5; formed N2–H5
reaction energy: +188 ± 3 kJ/mol
barrier: 266 ± 3 kJ/mol

reactant: N#C[C:1](O)(CS)[C:2](=O)[NH2:3]
product: N#C[CH:1](O)CS.O=[C:2]=[NH:3]
bonds: broken C1–C2, N3–H4; formed C1–H4
reaction energy: +68 ± 3 kJ/mol
barrier: 384 ± 3 kJ/mol

---

reactant: C[C@@](O)(C#N)[C@H:1]1[CH2:2][O:3]1
product: CC(O)(C#N)[C:1]([CH3:2])=[O:3]
bonds: broken C1–H4, C2–O3; formed C2–H4
reaction energy: -115 ± 2 kJ/mol
barrier: 266 ± 9 kJ/mol

reactant: N#C[C@:1]([C@H]1CO1)([OH:2])[CH3:3]
product: N#C[C:1](C1CO1)=[CH2:3].[OH2:2]
bonds: broken C1–O2, C3–H4; formed O2–H4
reaction energy: +57 ± 2 kJ/mol
barrier: 313 ± 2 kJ/mol

reactant: N#C[C@](O)([CH3:1])[C@H:2]1C[O:3]1
product: N#C[C@]1(O)[CH2:1][C@@H:2]1C[OH:3]
bonds: broken C1–H4, C2–O3; formed C1–C2, O3–H4
reaction energy: -5 ± 2 kJ/mol
barrier: 335 ± 2 kJ/mol

reactant: C[C@@:1]([C@H]1CO1)([OH:2])[C:3]#[N:4]
product: C[C:1](C1CO1)=[O:2].[C-:3]#[NH+:4]
bonds: broken C1–C3, O2–H5; formed N4–H5
reaction energy: +126 ± 2 kJ/mol
barrier: 356 ± 2 kJ/mol

reactant: C[C@:1](C#N)([OH:2])[C@H:3]1CO1
product: C1O[CH2:3]1.C[C:1](C#N)=[O:2]
bonds: broken C1–C3, O2–H4; formed C3–H4
reaction energy: +83 ± 2 kJ/mol
barrier: 370 ± 2 kJ/mol